Calculated reactions, lowest barriers found (gas phase, no zero-point energy; products apart; machine-learned potential, ±0.4 kcal/mol)

product, barrier, reaction energy (kcal/mol)

OC1CNBO1
O=CCNBO	48.1	1.2
B1NC=CO1.O	69.0	10.8
OC1=[O+][BH2-]NC1	69.3	41.9
O.[BH-]1=NCC=[O+]1	73.8	65.1
CNBOC=O	84.7	-1.7